Reactions found by calculation (gas phase, no zero-point energy; relative to separate molecules; products apart, ions in contact; closed-shell steps only)

CO[C@]1(Cl)CC[O:1][C@H:2]1[NH2:3] → COC(Cl)(CC[OH:1])[CH:2]=[NH:3] (rearrangement): broken O1-C2, N3-H4; formed O1-H4; barrier 2.41 ± 0.03 eV; energy change 0.40 ± 0.03 eV

CO[C@]1(Cl)C[CH2:1][O:2][C@H:3]1[NH2:4] → COC(Cl)(C[CH2:1][NH2:4])[CH:3]=[O:2] (rearrangement): broken C1-O2, C3-N4; formed C1-N4; barrier 3.04 ± 0.03 eV; energy change 0.40 ± 0.03 eV

N[C@@H]1OCC[C@:3]1([O:2][CH3:1])[Cl:4] → NC1OCC[C:3]1=[O:2].[CH3:1][Cl:4] (loss of chloromethane): broken C1-O2, C3-Cl4; formed C1-Cl4; barrier 3.08 ± 0.03 eV; energy change 0.23 ± 0.03 eV

CO[C@@]1(Cl)[C@H](N)[O:3][CH2:2][CH2:1]1 → CO[C@@](Cl)([C@H](N)[OH:3])[CH:1]=[CH2:2] (rearrangement): broken C1-H4, C2-O3; formed O3-H4; barrier 3.51 ± 0.03 eV; energy change 0.43 ± 0.03 eV

C[O:1][C@@:2]1(Cl)[C@H](N)OC[CH2:3]1 → C[OH:1].NC1OC[CH:3]=[C:2]1Cl (loss of methanol): broken O1-C2, C3-H4; formed O1-H4; barrier 3.54 ± 0.03 eV; energy change 0.91 ± 0.03 eV

C[O:1][C@@:2]1(Cl)[C@H](N)OC[CH2:3]1 → C[O:1][C@@H:3]1CO[C@@H](N)[C@@H:2]1Cl (rearrangement): broken O1-C2, C3-H4; formed O1-C3, C2-H4; barrier 4.87 ± 0.03 eV; energy change 0.25 ± 0.03 eV

C=[C:3]=[CH:4]/C=N\C.CC1CC([SH:2])=[CH:1]1 → C=[C:3]([C@H:1]1C(=[S:2])C[C@@H]1C)[CH2:4]/C=N\C (addition): broken S2-H5; formed C1-C3, H5-C4; barrier 1.06 ± 0.04 eV; energy change -1.81 ± 0.04 eV

C=[C:2]=C/C=N\C.C[CH:1]1C=C(S)C1 → C=[CH:2]/C=C/[N-]C.C[C:1]1=CC(=[SH+])C1 (hydrogen transfer between molecules): broken C1-H3; formed H3-C2; barrier 1.71 ± 0.09 eV; energy change 1.10 ± 0.09 eV

CCC(OC)=[C:1]=C[NH2:2] → CC/C(OC)=[CH:1]\C=[NH:2] ([1,3] hydrogen shift): broken N2-H3; formed C1-H3; barrier 1.98 ± 0.03 eV; energy change -0.84 ± 0.02 eV

CC[C:1](=C=C[NH2:2])[O:3]C → CC[C:1]#CC=[NH:2].C[OH:3] (loss of methanol): broken C1-O3, N2-H4; formed O3-H4; barrier 2.17 ± 0.02 eV; energy change 0.74 ± 0.02 eV

CCC(OC)=[C:1]=C[NH2:2] → CC/C(OC)=[CH:1]/C=[NH:2] ([1,3] hydrogen shift): broken N2-H3; formed C1-H3; barrier 2.19 ± 0.03 eV; energy change -0.64 ± 0.02 eV

CC[C:1](=C=[CH:2]N)[O:3][CH3:4] → CC[C:1]#C[CH2:2]N.[O:3]=[CH2:4] (loss of formaldehyde): broken C1-O3, C4-H5; formed C2-H5; barrier 2.24 ± 0.03 eV; energy change 0.73 ± 0.02 eV

COC(C[CH3:1])=[C:2]=[CH:3]N → COC1=[CH:2][CH:3](N)[CH2:1]C1 (rearrangement): broken C1-H4; formed C1-C3, C2-H4; barrier 4.34 ± 0.02 eV; energy change -1.18 ± 0.02 eV

Clc1ccc([CH:2](CCC[O-:1])[Cl:3])cc1 → Clc1ccc([CH:2]2CCC[O:1]2)cc1.[Cl-:3] (loss of chloride): broken C2-Cl3; formed O1-C2; barrier 0.37 ± 0.04 eV; energy change -1.82 ± 0.04 eV

Clc1ccc(C(Cl)C[CH2:2]C[O-:1])cc1 → Clc1ccc(C(Cl)C[CH-:2]C[OH:1])cc1 ([1,3] hydrogen shift): broken C2-H3; formed O1-H3; barrier 1.97 ± 0.04 eV; energy change 1.23 ± 0.04 eV

Clc1ccc(C(Cl)CC[CH2:2][O-:1])cc1 → Clc1ccc(C(Cl)CC[CH-:2][OH:1])cc1 ([1,2] hydrogen shift): broken C2-H3; formed O1-H3; barrier 2.93 ± 0.04 eV; energy change 1.60 ± 0.04 eV

Clc1ccc(C(Cl)[CH2:4][CH2:3][CH2:2][O-:1])cc1 → Clc1ccc(C(Cl)[CH2:4][O-:1])cc1.[CH2:2]=[CH2:3] (loss of ethylene): broken O1-C2, C3-C4; formed O1-C4; barrier 3.74 ± 0.04 eV; energy change 0.74 ± 0.04 eV